Easiest computed reactions found for CS(=O)C1=CC1, by partner (electronic energies, gas phase; relative to separate molecules; from a machine-learned potential, ±3 kJ/mol)

| partner | products | barrier (kJ/mol) | reaction energy (kJ/mol) |
|---|---|---|---|
| methanethiol | CSC1C[C-]1[S+](C)O | 65 | -74 |
| ammonia | C[S+](O)[C-]1CC1N | 51 | -36 |
| imidazole | C[S+](O)[C-]1CC1c1c[nH]cn1 | 136 | -105 |
| diazomethane | CS(=O)C12CC1CN=N2 | 21 | -274 |
| ozone | CS(=O)C12CC1OOO2 | -1 | -324 |